Calculated reaction path (gas phase, electronic energies; machine-learned potential, ±0.6 kcal/mol)

C[C@H]1CC[C@@H](N)[C@H](N)O1 → C[C@H](O)CC[C@@H](N)C=N

Start (Å)
C 2.094 1.087 0.184
C 0.691 1.295 0.737
C -0.332 1.671 -0.328
C -0.679 0.478 -1.209
C -1.095 -0.716 -0.366
N -1.373 -1.856 -1.227
C -0.034 -1.002 0.696
N -0.476 -2.055 1.560
O 0.236 0.162 1.477
H 2.123 0.347 -0.614
H 2.762 0.760 0.979
H 2.474 2.025 -0.221
H 0.738 2.090 1.482
H 0.052 2.497 -0.928
H -1.233 2.022 0.174
H -1.480 0.725 -1.904
H 0.186 0.189 -1.815
H -2.016 -0.464 0.173
H -1.472 -2.686 -0.655
H -0.581 -2.020 -1.837
H 0.885 -1.337 0.200
H 0.261 -2.308 2.204
H -1.252 -1.719 2.117

Saddle point (Å), 64 kcal/mol above the start
C 1.931 1.452 0.608
C 0.441 1.485 0.957
C -0.419 1.616 -0.314
C -0.465 0.343 -1.153
C -1.022 -0.884 -0.420
N -1.690 -1.763 -1.391
C 0.035 -1.702 0.237
N 0.069 -2.032 1.486
O 0.071 0.348 1.621
H 2.150 0.582 -0.019
H 2.507 1.344 1.527
H 2.265 2.351 0.085
H 0.266 2.404 1.546
H -0.064 2.439 -0.941
H -1.440 1.857 -0.007
H -1.129 0.500 -2.006
H 0.523 0.110 -1.563
H -1.740 -0.565 0.329
H -1.992 -2.636 -0.980
H -1.093 -1.969 -2.183
H 0.718 -2.218 -0.436
H 0.789 -2.652 1.816
H -0.229 -1.226 2.080

Product (Å), +16 kcal/mol from the start
C 1.762 1.339 0.928
C 0.264 1.533 1.105
C -0.509 1.512 -0.217
C -0.367 0.286 -1.117
C -0.934 -1.019 -0.528
N -1.795 -1.672 -1.513
C 0.188 -1.915 -0.079
N 0.544 -1.996 1.140
O -0.272 0.638 2.066
H 1.990 0.350 0.530
H 2.263 1.440 1.888
H 2.167 2.084 0.242
H 0.100 2.524 1.534
H -0.195 2.388 -0.791
H -1.566 1.650 0.019
H -0.923 0.483 -2.036
H 0.677 0.147 -1.409
H -1.545 -0.782 0.342
H -2.156 -2.547 -1.155
H -1.277 -1.885 -2.358
H 0.680 -2.481 -0.878
H 1.326 -2.635 1.260
H 0.060 -0.258 1.906

Changing bonds at start, saddle and product (Å; atoms numbered as listed): C7-O9 1.43, 2.47, 3.37; N8-H23 1.01, 1.04, 1.96; O9-H23 2.48, 1.67, 0.97


CCC#C[Si](C)(Cl)CC → CC[Si@](C)(Cl)C1=C[C@H]1C

Start (Å)
C -0.166 0.469 -4.139
C -1.195 0.827 -3.066
C -0.667 0.639 -1.718
C -0.189 0.479 -0.612
Si 0.523 0.208 1.034
C 1.788 -1.144 0.969
Cl 1.492 1.940 1.601
C -0.824 -0.119 2.270
C -0.323 -0.353 3.697
H 0.723 1.085 -4.035
H 0.131 -0.574 -4.050
H -0.584 0.627 -5.131
H -1.507 1.866 -3.178
H -2.091 0.216 -3.185
H 2.552 -0.913 0.226
H 2.276 -1.264 1.936
H 1.319 -2.089 0.695
H -1.513 0.729 2.241
H -1.390 -0.984 1.914
H 0.329 -1.226 3.750
H 0.242 0.505 4.059
H -1.152 -0.521 4.383

Saddle point (Å), 66 kcal/mol above the start
C 0.137 0.361 -3.154
C -0.767 0.905 -2.078
C -0.211 1.210 -0.738
C -0.345 2.446 -1.202
Si 0.423 0.313 0.729
C 1.442 -1.136 0.179
Cl 1.631 1.610 1.771
C -0.975 -0.192 1.845
C -0.526 -0.908 3.122
H 1.071 0.921 -3.168
H 0.380 -0.683 -2.949
H -0.324 0.417 -4.139
H -0.874 2.227 -2.336
H -1.817 0.629 -2.119
H 2.259 -0.812 -0.465
H 1.870 -1.661 1.033
H 0.824 -1.841 -0.379
H -1.544 0.707 2.093
H -1.650 -0.831 1.267
H 0.013 -1.829 2.894
H 0.137 -0.275 3.710
H -1.377 -1.172 3.747

Product (Å), +24 kcal/mol from the start
C -0.179 0.009 -3.246
C -0.936 0.731 -2.158
C -0.252 1.079 -0.827
C -0.501 2.056 -1.654
Si 0.445 0.395 0.717
C 1.673 -0.933 0.314
Cl 1.438 1.920 1.692
C -0.916 -0.210 1.829
C -0.425 -0.826 3.141
H 0.879 0.270 -3.212
H -0.264 -1.074 -3.136
H -0.563 0.271 -4.232
H -0.416 3.108 -1.858
H -1.997 0.496 -2.119
H 2.464 -0.544 -0.327
H 2.132 -1.331 1.219
H 1.180 -1.753 -0.212
H -1.584 0.631 2.031
H -1.504 -0.938 1.263
H 0.204 -1.697 2.960
H 0.161 -0.109 3.715
H -1.260 -1.147 3.762

Changing bonds at start, saddle and product (Å; atoms numbered as listed): C2-H13 1.09, 1.35, 2.45; C4-Si5 1.81, 2.98, 3.05; C2-C4 2.68, 1.82, 1.48; C3-Si5 3.03, 1.83, 1.83; C4-H13 3.20, 1.27, 1.08